Calculated relative energies of isomers, kcal/mol (gas phase, electronic energies; best shapes found; ±0.6 kcal/mol)

isomer,energy
CC/C(=N/CBr)C(Cl)Cl,0.0
C=C(C(Cl)Cl)N(C)CBr,3.9
CN1CCC1(Br)C(Cl)Cl,5.9
C/C(C(Cl)Cl)=[N+](/C)[CH-]Br,36.2
C=C([C-](Cl)Cl)[NH+](C)CBr,59.2